Calculated reaction energies (gas phase, electronic energies; relative to separate molecules; ±0.6 kcal/mol)

reaction, reaction energy (kcal/mol)
C1=CCC=C1.CC(=O)Cl -> C[C@@]1(Cl)O[C@@H]2C=C[C@H]1C2 | -2
C1=CCC=C1.CC(=O)Cl -> CC(=O)[C@@H]1CC=C[C@@H]1Cl | -15
C1=CCC=C1.CC(=O)Cl -> CC(=O)[C@@H]1C=C[C@H](Cl)C1 | -14
C1=CCC=C1.CC(=O)Cl -> CC(O)(Cl)C1C=CC=C1 | -9
C1=CCC=C1.CC(=O)Cl -> C=C(Cl)OC1C=CCC1 | 9
C1=CCC=C1.CC(=O)Cl -> C=C(Cl)OC1CC=CC1 | 8
C1=CCC=C1.CC(=O)Cl -> O=C(Cl)CC1C=CCC1 | -19
C1=CCC=C1.NC(=O)CC(=O)Cl -> NC(=O)[C@@H](C(=O)Cl)[C@@H]1C=CCC1 | -22
C1=CCC=C1.COCCC(=O)Cl -> COC/C=C(\Cl)OC1C=CCC1 | 8
C1=CCC=C1.COCCC(=O)Cl -> COC/C=C(/Cl)OC1CC=CC1 | 8
C1=CCC=C1.COCCC(=O)Cl -> COCCC(Cl)OC1C=CC=C1 | 5
C1=CCC=C1.COCCC(=O)Cl -> O=C(Cl)CCOCC1C=CCC1 | -21